Easiest reactions found, calculated (gas phase, electronic energies; reactants and products apart; from a machine-learned potential)

C#CCCC(=O)OCS(C)=O
1. C#CCCC1(O)OC[S+]([CH2-])O1; Ea = 48.3 ± 0.8 kcal/mol, ΔE 27.4 ± 0.8 kcal/mol
2. C#CCCC(=O)OC[S+]([CH2-])O; Ea = 50.1 ± 0.8 kcal/mol, ΔE 27.7 ± 0.8 kcal/mol
3. C#CCCC(=O)O[CH-][S+](C)O; Ea = 50.6 ± 0.8 kcal/mol, ΔE 29.1 ± 0.8 kcal/mol
4. C#CCCC1(O)O[CH-][S+](C)O1; Ea = 54.3 ± 0.8 kcal/mol, ΔE 48.4 ± 0.8 kcal/mol
5. C.C#CCCC(=O)OC=S=O; Ea = 62.8 ± 2.2 kcal/mol, ΔE 12.1 ± 0.8 kcal/mol
6. C#CCCC(=O)OS(=O)CC; Ea = 74.2 ± 0.8 kcal/mol, ΔE -8.8 ± 0.8 kcal/mol
7. C#CCC=C=O.CS(=O)CO; Ea = 77.6 ± 0.8 kcal/mol, ΔE 36.9 ± 0.8 kcal/mol


C=CS/C=C\S.F/C(S)=C1\CN1
1. C[C@@H](S/C=C\S)[C@]1(C(F)=S)CN1; Ea = 14.3 ± 0.8 kcal/mol, ΔE -52.1 ± 0.9 kcal/mol
2. C=CS[C@@H](C=S)[C@]1([C@H](F)S)CN1; Ea = 23.9 ± 0.9 kcal/mol, ΔE -37.6 ± 0.9 kcal/mol


BO.COCOC(C)=O
1. COCOC(C)OBO; Ea = 14.1 ± 0.6 kcal/mol, ΔE -36.0 ± 0.6 kcal/mol
2. COCOC1(C)O[BH2-][OH+]1; Ea = 17.9 ± 0.6 kcal/mol, ΔE 16.6 ± 0.6 kcal/mol
3. CC(=O)OBO.COC; Ea = 40.3 ± 0.6 kcal/mol, ΔE -41.4 ± 0.6 kcal/mol
4. BOC(C)=O.COCO; Ea = 43.6 ± 0.6 kcal/mol, ΔE 7.5 ± 0.6 kcal/mol
5. COBO.COC(C)=O; Ea = 54.0 ± 0.7 kcal/mol, ΔE -44.2 ± 0.6 kcal/mol


CC[C@@H]1C[C@@H]1S.N#CC(Br)Br
1. CC[C@@H]1C[C@@H]1SC(=N)C(Br)Br; Ea = 47.3 ± 0.8 kcal/mol, ΔE -16.4 ± 0.8 kcal/mol
2. N=C(CC[C@@H]1C[C@@H]1S)C(Br)Br; Ea = 89.7 ± 0.8 kcal/mol, ΔE -15.5 ± 0.8 kcal/mol


CS(=O)CC(=O)OCC#N
1. C[S+](O)/C=C(\[O-])OCC#N; Ea = 41.5 ± 0.7 kcal/mol, ΔE 12.8 ± 0.7 kcal/mol
2. C[S+](O)CC(=O)O[CH-]C#N; Ea = 50.9 ± 0.8 kcal/mol, ΔE 46.8 ± 0.7 kcal/mol
3. [CH2-][S+](C)OC(=O)OCC#N; Ea = 51.0 ± 0.7 kcal/mol, ΔE 16.4 ± 0.7 kcal/mol
4. [CH2-][S+](O)CC(=O)OCC#N; Ea = 51.4 ± 0.7 kcal/mol, ΔE 28.0 ± 0.7 kcal/mol
5. C[S+]1C=C([O-])OCC(=N)O1; Ea = 79.4 ± 0.8 kcal/mol, ΔE 27.9 ± 0.7 kcal/mol


CO/C=C(\C)S.FC1=NC(F)C1
1. CO[C@@H](C(C)=S)[C@@]1(F)C[C@@H](F)N1; Ea = 16.7 ± 0.8 kcal/mol, ΔE -29.3 ± 0.8 kcal/mol
2. CO[C@@H]([C@H](C)S)N1C(F)=C[C@H]1F; Ea = 37.5 ± 0.8 kcal/mol, ΔE -10.7 ± 0.8 kcal/mol
3. COC[C@@](C)(S)[C@]1(F)CC(F)=N1; Ea = 39.2 ± 0.9 kcal/mol, ΔE -28.8 ± 0.8 kcal/mol
4. CO/C=C(\C)S/C(F)=N\C(C)F; Ea = 75.2 ± 0.8 kcal/mol, ΔE -32.4 ± 0.8 kcal/mol